Ring opening: 6 computed examples (gas phase, no zero-point energy)

barrier, reaction energy in kJ/mol
- CC1C=CC1=S → C/C=C/C=C=S: 118 ± 2, -15 ± 2
- CNC[C@@H](C)C1=C[C@H](C)C1 → C=C(/C=C/C)C(C)CNC: 149 ± 3, -34 ± 3
- C/C=C\C1=NC(CBr)C1 → C=C(/C=C\C)/N=C/CBr: 151 ± 3, -1 ± 3
- CC(C)(C=N)C1=CCC1 → C=CC(=C)C(C)(C)C=N: 158 ± 3, -26 ± 3
- C=C1C(Cl)NSN1CN → C=C([N-]CN)C(Cl)[NH+]=S: 163 ± 9, 128 ± 9
- S=C1C(Br)=N[C@@H]2CC[C@H]12 → [S-]C1=CCCC=[N+]=C1Br: 182 ± 9, 160 ± 21